Calculated relative energies of isomers, eV (gas phase, no zero-point energy; best shapes found; ±0.02 eV)

OC1S/C1=C/N=C/CF  0.00
OC=C=C=NC(S)CF  0.51
OC(S)C#C/N=C/CF  0.71

C/C=C\C1=[O+]C(C(C)=O)C=C1  0.00
CC(=O)C1C=CC(C2CC2)=[O+]1  0.23
C=C(O)C1C=CC(C2CC2)=[O+]1  0.48
C=C1O[C@@H]2C=C(C3CC3)[OH+][C@H]12  2.78